Computed reactions and their energies (gas phase, electronic energies; products apart; machine-learned potential, ±0.03 eV)

# C=CC(C)(C)[C@]1(O)PN[C@H]1Cl

| product | reaction energy (eV) | kind |
|---|---|---|
| C=CC(C)(C)/C([O-])=C\[NH+]=P.Cl | 0.80 | loss of hydrogen chloride |
| C=CC(C)(C)C(=O)C1NP1.Cl | 0.39 | loss of hydrogen chloride |
| C[C@@H]1P2N[C@@H](Cl)[C@]2(O)C1(C)C | -0.54 |  |
| C[C@@H]1N2P[C@](O)([C@@H]2Cl)C1(C)C | 0.09 |  |

# CC1(C)OCCCC1=S

| product | reaction energy (eV) | kind |
|---|---|---|
| CC(C)=C(S)CCC=O | 0.19 |  |
| CC1(C)OCCC=C1S | 0.06 | [1,3] hydrogen shift |
| C=CCOC(C)(C)C=S | 1.11 |  |
| C=C(C)C(=S)CCCO | 0.49 |  |
| C=C(C)OCCCC=S | 0.84 |  |
| C=CCC(=S)C(C)(C)O | 0.49 |  |

# C=NO/C=C(\C)C(F)N=C

| product | reaction energy (eV) | kind |
|---|---|---|
| C#N.C=N[C@H](F)[C@H](C)C=O | -1.43 | loss of hydrogen cyanide |
| C#N.C=NC(F)/C(C)=C/O | -1.13 | loss of hydrogen cyanide |
| C#N.C=NOC/C(C)=C/F | 0.38 | loss of hydrogen cyanide |
| C=N[C@H](F)C(=C)[C@H]1ON1C | 0.62 |  |
| C=NO[C@H]1CN[C@H](F)C1=C | -0.53 |  |